Calculated relative energies of isomers, eV (gas phase, electronic energies; best shapes found)

CNCC(C)C(=O)NC < CC/C(=N/C)OCNC < C/C=C(\NC)OCNC < C/C=C(/[O-])[NH+](C)CNC
0.00, 1.22 ± 0.03, 1.45 ± 0.03, 2.06 ± 0.03

---

OC1=COCNC1 < C=NCC(O)C=O < C=NC/C(O)=C\O < CNCOC=C=O
0.00, 0.07 ± 0.02, 0.44 ± 0.02, 1.02 ± 0.02

---

COC(C=O)CC#N < COC1C=C(N=O)C1 < CO[C@@H]1CC2=NO[C@H]21
0.00, 3.18 ± 0.09, 3.92 ± 0.02

---

CNC(C)(Cl)C[Si](C)(C)O < CNC(Cl)C[Si](C)(C)OC < CO[Si](C)(C)CNC(C)Cl
0.00, 0.60 ± 0.03, 0.65 ± 0.03

---

N/C=C(\F)C#[N+][S-] < N/C=C(/F)C#[N+][S-] < NC(F)=C=C=NS < NC=C=C(F)N=S < NC(F)C#CN=S
0.00, 0.09 ± 0.09, 0.68 ± 0.09, 1.35 ± 0.09, 1.51 ± 0.09

---

O=C1CSC(=O)C1 < O=C1C=C(O)CS1 < CSC(=O)C=C=O < O=C=CC(O)C=S < OC1=C=C(O)SC1
0.00, 0.05 ± 0.02, 0.68 ± 0.02, 1.77 ± 0.02, 2.19 ± 0.02